Calculated reaction energies (gas phase, electronic energies; reactants and products apart; ±0.8 kcal/mol)

**C#C/C=C/S.C1=CCNSC=1**
  C#CC(C=S)C1=CSNCC1   ΔE = -56.2 kcal/mol
  S[C@@H]1C=C=C[C@H]2SNCC=C12   ΔE = -48.1 kcal/mol
  SC=C=C=CC1C=CSNC1   ΔE = -52.9 kcal/mol
  S/C=C/C1=CC2SNCC=C12   ΔE = -60.4 kcal/mol

**CC(=N)OC=O**
  CC#N.O=CO   ΔE = 0.0 kcal/mol
  CC(=O)NC=O   ΔE = -17.3 kcal/mol